Computed reactions, easiest found (electronic energies, gas phase; products apart; closed-shell steps only; machine-learned potential)

# CCNCC(C)(O)CN

| product | barrier (kcal/mol) | reaction energy (kcal/mol) |
|---|---|---|
| C=C(CN)CNCC.O | 71.4 ± 0.6 | +18.8 ± 0.6 |
| CCNCC(C)=O.CN | 83.9 ± 2.1 | +14.7 ± 0.6 |
| C.CCNCC(=O)CN | 85.2 ± 0.7 | +10.9 ± 0.6 |
| CC(=O)CN.CCNC | 88.4 ± 0.6 | +14.3 ± 0.6 |


# CC(N)(O)S(C)(=O)=O

| product | barrier (kcal/mol) | reaction energy (kcal/mol) |
|---|---|---|
| CC(N)=O.CS(=O)O | 17.9 ± 0.6 | +4.7 ± 0.6 |
| CC(=O)S(C)(=O)=O.N | 39.4 ± 0.6 | +14.5 ± 0.6 |
| CC(=N)S(C)(=O)=O.O | 62.6 ± 0.6 | +17.1 ± 0.6 |
| C=S(=O)(O)C(C)(N)O | 66.9 ± 0.6 | +44.7 ± 0.6 |


# C[C@@H]1CC[C@@](N)(O)[C@@H](N)C1

| product | barrier (kcal/mol) | reaction energy (kcal/mol) |
|---|---|---|
| C[C@@H]1CCC(=O)[C@@H](N)C1.N | 43.2 ± 0.7 | +12.3 ± 0.7 |
| C[C@@H]1CCC(=N)[C@@H](N)C1.O | 54.2 ± 0.7 | +15.5 ± 0.7 |
| CC(C[CH-][NH3+])CCC(=N)O | 87.2 ± 0.7 | +77.7 ± 0.7 |
| CC[C@@H](C)C[C@H](N)C(=N)O | 101.3 ± 0.7 | +12.7 ± 0.7 |


# COP(OC)OCC=O

| product | barrier (kcal/mol) | reaction energy (kcal/mol) |
|---|---|---|
| COP(OC)O/C=C/O | 71.6 ± 0.6 | +9.8 ± 0.6 |
| COP1CO1.O=CCO | 80.8 ± 0.7 | +43.4 ± 0.6 |
| C.COP1OCC(=O)O1 | 84.8 ± 0.6 | -20.9 ± 0.6 |
| C=C=O.COP(O)OC | 86.2 ± 0.7 | +9.0 ± 0.6 |
| C=O.COPOCC=O | 86.9 ± 0.7 | +43.5 ± 0.6 |


# C=C1CNC[C@@](C)(SC)[C@@H]1C

| product | barrier (kcal/mol) | reaction energy (kcal/mol) |
|---|---|---|
| C=C(CNC/C(C)=C/C)SC | 60.0 ± 0.8 | +19.0 ± 0.8 |


# CC(=O)CC(N)O

| product | barrier (kcal/mol) | reaction energy (kcal/mol) |
|---|---|---|
| C=C(C)O.NC=O | 36.1 ± 0.5 | +13.3 ± 0.5 |
| CC(=O)CC=O.N | 39.8 ± 0.5 | +15.1 ± 0.5 |
| C=C(C)O.N=CO | 43.7 ± 0.5 | +24.1 ± 0.5 |
| CC(=O)CC=N.O | 57.3 ± 0.5 | +16.6 ± 0.5 |
| CC(=O)/C=C/N.O | 58.3 ± 0.5 | +11.6 ± 0.5 |


# NC(N)C1=NCCCC1

| product | barrier (kcal/mol) | reaction energy (kcal/mol) |
|---|---|---|
| N.N=CC1=NCCCC1 | 52.6 ± 0.6 | +11.5 ± 0.6 |
| C=C.C=NC(=C)C(N)N | 69.7 ± 0.7 | +50.1 ± 0.6 |
| C1=NCCCC1.N=CN | 81.7 ± 0.6 | +15.0 ± 0.6 |
| C=CCC(N=C)C(N)N | 91.4 ± 0.6 | +25.8 ± 0.6 |
| C=N/C(=C\CC)C(N)N | 109.0 ± 0.6 | +24.3 ± 0.6 |


# CO[C@@H]1CNO[C@@]1(C)S

| product | barrier (kcal/mol) | reaction energy (kcal/mol) |
|---|---|---|
| COC(CNO)C(C)=S | 34.5 ± 0.6 | +9.5 ± 0.6 |
| C=C1ONCC1OC.S | 57.8 ± 0.6 | +23.3 ± 0.6 |